Isomers, calculated energies in kJ/mol (electronic energies, gas phase; best shapes found)

| isomer | energy |
|---|---|
| CC/C(=N\CCl)OC | 0 |
| C=NC(Cl)(CC)OC | 36 ± 2 |
| COC1(NCCl)CC1 | 90 ± 2 |

---

| isomer | energy |
|---|---|
| C[C@]12CC(=N)N[C@@]1(O)[SiH2]CN2 | 0 |
| C[C@@]1(CC#N)NC[SiH2][C@@]1(N)O | 30 ± 3 |
| C[C@]12CC(=N)O[C@]1(N)[SiH2]CN2 | 58 ± 3 |
| C=C(CC#N)C(N)(O)[SiH2]CN | 72 ± 3 |
| C[C@@]12CC(=N)N1C[SiH2][C@@]2(N)O | 79 ± 3 |
| C[C@@]1(C=C=N)NC[SiH2][C@@]1(N)O | 135 ± 3 |

---

| isomer | energy |
|---|---|
| NC(=O)C(=O)OC=O | 0 |
| N=C(O)C(=O)OC=O | 53 ± 2 |
| O=C1NOCOC1=O | 210 ± 2 |
| O=C1OCON=C1O | 216 ± 2 |
| O=CONC(=O)C=O | 217 ± 2 |

---

| isomer | energy |
|---|---|
| CC(=O)N(C)COC(F)(F)F | 0 |
| CO/C(C)=N/COC(F)(F)F | 74 ± 3 |
| COC(C)/N=C/OC(F)(F)F | 105 ± 3 |
| C=NC(C)(OC)OC(F)(F)F | 118 ± 3 |

---

| isomer | energy |
|---|---|
| c1cc2occc2[nH]1 | 0 |
| C#CC1NC=CC1=O | 116 ± 2 |
| C=C1C2C(=O)C=CN12 | 155 ± 2 |
| C#CC1N=CC=C1O | 156 ± 2 |
| C1=COC2C=CNC=12 | 278 ± 2 |
| C#C[C@@H]1N2C=C[C@]12O | 380 ± 2 |
| C#C[C@@H]1N2C=C[C@@]12O | 380 ± 2 |

---

| isomer | energy |
|---|---|
| C/N=C1/C/C(=N/O)C1Cl | 0 |
| C/N=C1/C[C@@H](N=O)[C@H]1Cl | 65 ± 3 |
| CNC1=C[C@@H](N=O)[C@H]1Cl | 66 ± 3 |
| C[N-]C1=C[C@@H]([NH+]=O)[C@H]1Cl | 177 ± 9 |

---

| isomer | energy |
|---|---|
| CC(C)=CCP(C)C | 0 |
| C/C=C(/C)CP(C)C | 0 |
| CC/C=C/CP(C)C | 10 ± 2 |
| C/C=C/CCP(C)C | 14 ± 2 |
| C=CC(C)CP(C)C | 21 ± 2 |
| C=CCCCP(C)C | 23 ± 2 |
| C[C@@H]1C[C@H]1CP(C)C | 40 ± 2 |

---

| isomer | energy |
|---|---|
| C[C@@H]1CC[C@@H]([C]N)O1 | 0 |
| CCC(C)OC#CN | 38 ± 2 |
| CCC(C)O[C]C=N | 102 ± 2 |

---

| isomer | energy |
|---|---|
| CCC1(O)NCC(C)=C1F | 0 |
| CCC(=O)/C(F)=C(/C)CN | 19 ± 3 |
| CC[C@@]12NC[C@@H](C)[C@]1(F)O2 | 25 ± 3 |
| CC[C@@]1(O)N2C[C@@H](C)[C@]21F | 141 ± 3 |
| CCC1(O)[NH2+]C=C(C)[C-]1F | 217 ± 3 |

---

| isomer | energy |
|---|---|
| CC(=O)NC(C)C=N | 0 |
| CC1=NC(C)(O)NC1 | 25 ± 2 |
| C/C(O)=N\C(C)C=N | 63 ± 2 |
| CC(=O)N1[C@H](C)[C@@H]1N | 92 ± 2 |